Easiest reactions found, calculated (gas phase, no zero-point energy; products apart; ±0.7 kcal/mol)

reaction, reaction energy, barrier (kcal/mol)
CC1(C(O)(Br)ON)CCC1>>Br.CC1(C(=O)ON)CCC1,2.0,19.1
CC1(C(O)(Br)ON)CCC1>>CC1(C(=O)Br)CCC1.NO,9.6,51.4